Calculated reactions, lowest barriers found (gas phase, electronic energies; relative to separate molecules; machine-learned potential)

BC[C@H]1CN[C@@]1(C)CC

| product | barrier (kJ/mol) | reaction energy (kJ/mol) | kind |
|---|---|---|---|
| CC/C(C)=[NH+]/CC1[BH2-]C1 | 225 ± 9 | 83 ± 3 |  |

* * *

C=C/C=C/OC.N#C/C=C\C(N)=O

| product | barrier (kJ/mol) | reaction energy (kJ/mol) | kind |
|---|---|---|---|
| COC1C=CCC(/C=C\C(N)=O)=N1 | 106 ± 4 | -95 ± 4 | [4+2] cycloaddition |
| C=C=C[C@H](OC)[C@@H](C#N)CC(N)=O | 190 ± 4 | -33 ± 4 | addition |
| COC/C=C\CNC(=O)/C=C\C#N | 268 ± 4 | -36 ± 4 | addition |

* * *

C/C=C1/N(C=O)C1(C)N=O

| product | barrier (kJ/mol) | reaction energy (kJ/mol) | kind |
|---|---|---|---|
| C/C=C(/N=C\[O-])C(C)=[N+]=O | 97 ± 9 | 17 ± 9 | ring opening |
| C/C=C(N=C=O)\C(C)=N\O | 214 ± 3 | -236 ± 3 |  |
| C[C@H](C=O)C1=N[C@@]1(C)N=O | 240 ± 3 | -12 ± 3 | [1,3] shift of a group |

* * *

N#C/C=C\N.Oc1ccccc1

| product | barrier (kJ/mol) | reaction energy (kJ/mol) | kind |
|---|---|---|---|
| N=C(/C=C\N)C1C=CC=CC1=O | 122 ± 4 | 39 ± 4 | addition |
| N#C[C@H]1[C@@H]2C=C[C@@H](C(O)=C2)[C@H]1N | 175 ± 4 | 47 ± 4 | [4+2] cycloaddition |
| NC=C=C=NC1(O)C=CC=CC1 | 309 ± 4 | 220 ± 4 | addition |